Calculated reaction path (gas phase, no zero-point energy; ±0.6 kcal/mol)

ClC1=NCCC(C2(Cl)CC2)O1 → C=CC1(Cl)CC1.C=NC(=O)Cl (retro-[4+2] cycloaddition)

20
reactant, positions in Å
Cl -1.61 -3.42 1.09
C -0.52 -2.07 1.02
N 0.13 -1.74 2.04
C 1.03 -0.60 1.92
C 1.43 -0.32 0.48
C 0.24 -0.38 -0.46
C -0.66 0.83 -0.51
Cl -1.54 1.19 0.97
C -0.20 2.00 -1.33
C -1.36 1.15 -1.79
O -0.56 -1.56 -0.23
H 0.54 0.26 2.37
H 1.91 -0.82 2.52
H 1.90 0.66 0.39
H 2.15 -1.07 0.16
H 0.61 -0.51 -1.48
H 0.74 1.89 -1.85
H -0.41 2.98 -0.95
H -1.21 0.47 -2.61
H -2.35 1.58 -1.70

20
transition state, 41.2 kcal/mol above the reactant
Cl -1.01 -4.00 -0.02
C -0.65 -2.36 0.53
N 0.13 -2.32 1.61
C 0.32 -1.05 2.05
C 1.45 -0.12 0.84
C 0.71 0.14 -0.30
C -0.13 1.31 -0.51
Cl -0.35 2.36 0.88
C -0.03 1.99 -1.87
C -1.26 1.23 -1.49
O -1.05 -1.41 -0.14
H -0.52 -0.36 2.02
H 0.96 -0.97 2.92
H 1.62 0.72 1.50
H 2.25 -0.83 0.77
H 0.82 -0.49 -1.17
H 0.65 1.56 -2.58
H -0.07 3.07 -1.84
H -1.44 0.26 -1.93
H -2.14 1.80 -1.23

20
product, 20.8 kcal/mol relative to the reactant
Cl -2.41 -3.22 0.13
C -0.75 -2.62 0.03
N -0.16 -2.57 1.28
C -0.18 -1.48 1.94
C 2.23 0.53 0.55
C 1.27 0.59 -0.37
C 0.04 1.40 -0.31
Cl -0.21 2.27 1.20
C -0.44 2.08 -1.56
C -1.20 0.91 -1.01
O -0.23 -2.39 -1.01
H -0.69 -0.58 1.59
H 0.32 -1.45 2.89
H 2.18 1.11 1.46
H 3.09 -0.11 0.40
H 1.35 -0.02 -1.27
H 0.16 1.94 -2.44
H -0.88 3.06 -1.43
H -1.12 -0.04 -1.52
H -2.14 1.11 -0.52

Changing bonds at start, saddle and product (Å; atoms numbered as listed): C4–C5 1.52, 1.90, 3.44; C6–O11 1.44, 2.35, 3.40


N[C@@]1(CO)C[C@@H]1C=O → N/C(=C/O)C/C=C\O

17
reactant, positions in Å
N 1.17 -0.88 -1.42
C 0.50 -0.12 -0.41
C 1.27 -0.14 0.91
O 1.10 0.99 1.72
C -0.23 1.09 -0.80
C -1.06 -0.13 -0.40
C -1.85 -0.16 0.83
O -1.58 0.42 1.87
H 1.20 -1.86 -1.19
H 0.71 -0.78 -2.32
H 1.02 -1.06 1.46
H 2.32 -0.19 0.64
H 0.18 0.98 2.03
H -0.26 1.36 -1.85
H -0.23 1.90 -0.09
H -1.49 -0.69 -1.22
H -2.76 -0.78 0.78

17
transition state, 26.7 kcal/mol above the reactant
N 1.36 -0.75 -1.34
C 0.83 0.08 -0.45
C 1.22 0.05 0.92
O 1.20 1.27 1.60
C -0.35 0.91 -0.82
C -1.51 -0.03 -0.54
C -1.79 -0.53 0.70
O -1.13 -0.28 1.79
H 2.04 -1.43 -1.05
H 0.88 -0.94 -2.20
H 0.16 -0.45 1.36
H 2.11 -0.55 1.14
H 0.37 1.26 2.11
H -0.32 1.20 -1.87
H -0.38 1.80 -0.20
H -2.06 -0.42 -1.38
H -2.62 -1.24 0.77

17
product, -1.1 kcal/mol relative to the reactant
N 1.21 -1.05 -0.95
C 0.87 0.10 -0.22
C 1.59 0.51 0.84
O 1.36 1.75 1.41
C -0.31 0.86 -0.76
C -1.57 0.05 -0.82
C -2.00 -0.79 0.13
O -1.37 -1.07 1.30
H 1.90 -1.63 -0.49
H 0.39 -1.61 -1.17
H -0.52 -0.61 1.31
H 2.43 -0.05 1.21
H 1.67 1.73 2.31
H -0.05 1.20 -1.76
H -0.45 1.75 -0.14
H -2.21 0.16 -1.69
H -2.93 -1.34 0.03

Changing bonds at start, saddle and product (Å; atoms numbered as listed): C2–C6 1.56, 2.34, 2.52; C3–H11 1.10, 1.26, 2.43; O8–H11 3.01, 1.37, 0.97


CC(C)CC(C=N)CN → C=N.CC(C)C/C=C/N

25
reactant, positions in Å
C -2.64 0.32 1.36
C -1.13 0.31 1.13
C -0.43 -0.50 2.23
C -0.82 -0.23 -0.26
C 0.67 -0.23 -0.63
C 1.23 1.15 -0.54
N 2.30 1.41 0.09
C 0.86 -0.76 -2.07
N 2.23 -0.97 -2.50
H -2.88 0.73 2.34
H -3.04 -0.69 1.30
H -3.14 0.93 0.61
H -0.77 1.34 1.19
H 0.65 -0.43 2.14
H -0.71 -0.13 3.21
H -0.72 -1.55 2.16
H -1.37 0.36 -1.00
H -1.19 -1.26 -0.34
H 1.24 -0.86 0.04
H 0.66 1.93 -1.08
H 2.53 2.40 0.01
H 0.38 -0.07 -2.77
H 0.33 -1.71 -2.15
H 2.77 -0.12 -2.38
H 2.67 -1.66 -1.91

25
transition state, 43.2 kcal/mol above the reactant
C -2.81 0.25 1.32
C -1.29 0.28 1.25
C -0.68 -0.62 2.32
C -0.82 -0.11 -0.16
C 0.67 -0.05 -0.36
C 1.30 1.16 -0.59
N 2.63 1.20 -0.79
C 1.11 -0.80 -2.19
N 2.44 -0.73 -2.41
H -3.16 0.57 2.30
H -3.17 -0.76 1.15
H -3.26 0.90 0.57
H -0.95 1.31 1.43
H 0.41 -0.56 2.32
H -1.04 -0.34 3.31
H -0.96 -1.66 2.14
H -1.31 0.55 -0.89
H -1.18 -1.12 -0.37
H 1.26 -0.81 0.13
H 0.70 2.04 -0.81
H 2.93 2.09 -1.16
H 0.49 -0.13 -2.79
H 0.64 -1.74 -1.95
H 2.82 0.33 -1.58
H 2.89 -1.53 -1.97

25
product, 19.3 kcal/mol relative to the reactant
C -2.87 0.64 1.88
C -1.38 0.55 1.55
C -0.74 -0.59 2.34
C -1.18 0.37 0.04
C 0.25 0.31 -0.39
C 0.86 1.31 -1.04
N 2.21 1.37 -1.36
C 2.07 -1.85 -2.67
N 3.05 -1.60 -1.91
H -3.03 0.81 2.94
H -3.37 -0.29 1.61
H -3.35 1.45 1.33
H -0.90 1.49 1.84
H 0.34 -0.62 2.18
H -0.91 -0.47 3.41
H -1.16 -1.55 2.04
H -1.68 1.20 -0.47
H -1.71 -0.54 -0.26
H 0.83 -0.57 -0.12
H 0.29 2.20 -1.31
H 2.41 1.90 -2.20
H 1.29 -1.10 -2.78
H 1.95 -2.79 -3.21
H 2.69 0.48 -1.36
H 3.70 -2.38 -1.87

Bond lengths, start to saddle to product (Å; atoms in order): C5–C8 1.54, 2.03, 3.63; N9–H24 1.01, 1.40, 2.18; N7–H24 2.94, 1.19, 1.01